Easiest reactions found, calculated (electronic energies, gas phase; products apart; from a machine-learned potential)

Reactions of C[C@@H]1C[C@]1(C)C(=O)O

| product | barrier (kcal/mol) | reaction energy (kcal/mol) | kind |
|---|---|---|---|
| C=CCC(C)=C(O)O | 45 ± 1 | 22 ± 1 |  |
| CCCC1(C)OC1=O | 59 ± 1 | 19 ± 1 |  |
| CC(=C=O)CC(C)O | 71 ± 2 | 20 ± 1 |  |
| C=C(C(=O)O)C(C)C | 76 ± 2 | -4 ± 1 |  |
| C/C=C\C(C)=C(O)O | 82 ± 1 | 20 ± 1 |  |

Reactions of C#CC(S)(OC)C(=C)Cl

| product | barrier (kcal/mol) | reaction energy (kcal/mol) | kind |
|---|---|---|---|
| C#CC(=S)C(=C)Cl.CO | 36 ± 1 | 8 ± 1 | loss of methanol |
| C=C=C(S)C(=C)Cl.C=O | 49 ± 1 | 2 ± 1 | loss of formaldehyde |
| C#C[C@@]1(OC)S[C@@]1(C)Cl | 52 ± 2 | -9 ± 1 |  |
| C=C(Cl)C1(OC)SC1=C | 60 ± 1 | -16 ± 1 |  |
| C#CC(=S)OC.C=CCl | 78 ± 1 | 5 ± 1 |  |

Reactions of OC(O)(F)CC1CC1

| product | barrier (kcal/mol) | reaction energy (kcal/mol) | kind |
|---|---|---|---|
| F.O=C(O)CC1CC1 | 32 ± 1 | 1 ± 1 | loss of hydrogen fluoride |
| O.O=C(F)CC1CC1 | 46 ± 1 | 6 ± 1 | loss of water |
| OC1(F)CCCCO1 | 73 ± 1 | -18 ± 1 |  |
| CC/C=C/C(O)(O)F | 83 ± 2 | -4 ± 1 |  |
| CC1CC1.O=C(O)F | 86 ± 1 | 6 ± 1 |  |

Reactions of C=C(SC)[C@@H](OC)[C@H](C)CC

| product | barrier (kcal/mol) | reaction energy (kcal/mol) | kind |
|---|---|---|---|
| C=O.CCC(C)/C=C(/C)SC | 51 ± 1 | 10 ± 1 | loss of formaldehyde |
| C=C(/C=C(/C)CC)SC.CO | 73 ± 1 | 15 ± 1 | loss of methanol |
| CC[C@@H](C)[C@@H]1OCC[C@@H]1SC | 79 ± 2 | -17 ± 1 |  |
| C.C=C(SC)/C(=C\CC)OC | 95 ± 2 | 17 ± 1 | loss of methane |